Retro-[2+2] cycloaddition: 12 computed examples (electronic energies, gas phase; products apart; closed-shell steps only)

barrier, reaction energy in kJ/mol
- CCC1=CC(Cl)O1 → C#CCC.O=CCl: 260 ± 2, 50 ± 2
- CC/C=C1/PCC1=O → C=P.CCC=C=C=O: 245 ± 2, 215 ± 2
- C/N=C1\OC(C)(C)C1C → CC=C(C)C.CN=C=O: 199 ± 3, 8 ± 3
- CC1(C)CC([SiH3])O1 → C=C(C)C.O=C[SiH3]: 249 ± 2, 63 ± 2
- C=C[C@H]1C=N[C@@H]1N → C#N.C=C/C=C/N: 214 ± 2, -19 ± 2
- C[C@H](F)[C@]1(Cl)C=NN1 → C#N.CC(F)C(=N)Cl: 163 ± 9, -112 ± 2
- FC12CC(=S)P1C=N2 → C=C=S.FC1=PC=N1: 250 ± 2, 227 ± 2
- CC(CN=N)N1CCO1 → C=NC(C)CN=N.C=O: 152 ± 9, -93 ± 3
- NC(=O)C1(O)CNS1 → C=N.NC(=O)C(O)=S: 221 ± 9, -10 ± 2
- C#CN1CN(C(=C)F)C1 → C#CN=C.C=NC(=C)F: 170 ± 9, 26 ± 3
- C[C@H](S)C[C@H]1COP1 → C=CCC(C)S.O=P: 183 ± 2, 75 ± 2
- CC1CCCC12OCO2 → C=O.CC1CCCC1=O: 161 ± 2, -11 ± 2